Calculated relative energies of isomers, kcal/mol (electronic energies, gas phase; best shapes found)

isomer,energy
C/N=C1\S[C@@H](C)O[C@H]1C,0
C=N[C@@]1([C@H](C)O)S[C@H]1C,13 ± 1
C=CS/C(=N\C)C(C)O,19 ± 1
C/C=[S+]\C([N-]C)=C(\C)O,58 ± 2